Computed reactions and their energies (gas phase, electronic energies; products apart; ±0.3 kcal/mol)

Start: C1=CNCC1
1. C=C[CH-][NH+]=C; reaction energy +38.4 kcal/mol
2. [C]1CCCN1; reaction energy +26.5 kcal/mol
3. C1=CCN=C1.[H][H]; reaction energy +24.1 kcal/mol
4. N=CC1CC1; reaction energy +12.7 kcal/mol
5. C1=CN=CC1.[H][H]; reaction energy +25.9 kcal/mol

* * *

Start: CSN1C=CCC1
1. C1=NCCC1.C=S; reaction energy +12.4 kcal/mol